Calculated barriers (electronic energies, gas phase; relative to separate molecules; closed-shell steps only)

CC1=C[C@H]2CC[C@]1(CF)OC2

| product | barrier (kcal/mol) | kind |
|---|---|---|
| C=O.CC1=C(CF)CCC=C1 | 44.4 ± 0.8 | retro-[4+2] cycloaddition |
| CC1=C(CF)CCC(C=O)C1 | 64.4 ± 0.8 |  |
| CC1=CC(CO)CC/C1=C/F | 71.9 ± 0.8 |  |
| CCC1C=C(C)/C(=C\F)OC1 | 86.3 ± 2.1 |  |

* * *

CC1(CCl)C=[NH+]C[SiH-]1

| product | barrier (kcal/mol) | kind |
|---|---|---|
| C/C(=C\[NH+]1C[SiH-]1)CCl | 16.2 ± 0.6 | [1,3] shift of a group |

* * *

CN1C=C(C#N)C1

| product | barrier (kcal/mol) | kind |
|---|---|---|
| C=C(C#N)/C=N/C | 28.2 ± 0.5 | ring opening |
| C[N+]1=CC(C#N)[CH-]1 | 56.2 ± 0.5 | [1,2] hydrogen shift |

* * *

CC1=C(Cl)C(C)CO1

| product | barrier (kcal/mol) | kind |
|---|---|---|
| CC(=O)[C@]1(Cl)C[C@@H]1C | 55.4 ± 0.6 | [1,3] shift of a group |
| CC(=O)C(Cl)=C(C)C | 66.5 ± 0.6 |  |
| CC1=[O+][CH-][C@H](C)[C@@H]1Cl | 68.7 ± 0.6 | hydrogen shift |
| CC/C=C(/Cl)C(C)=O | 74.2 ± 0.6 |  |
| CC1=C(Cl)[C-](C)C[OH+]1 | 85.5 ± 0.6 | hydrogen shift |

* * *

BOCN=O.C#CCCN=S

| product | barrier (kcal/mol) | kind |
|---|---|---|
| BOCNOC=C=CCN=S | 30.8 ± 2.2 | addition |

* * *

C1SO[C@H]2O[C@@H]12.CC(N)(P)C=O

| product | barrier (kcal/mol) | kind |
|---|---|---|
| C[C@@](P)(C=O)N[C@H]1CSO[C@H]1O | 45.0 ± 0.9 |  |
| C[C@](N)(C=O)PO[C@H]1CCSO1 | 51.6 ± 0.9 |  |

* * *

C/C=N\CC#CO

| product | barrier (kcal/mol) | kind |
|---|---|---|
| C/C=[NH+]\CC#C[O-] | 37.0 ± 0.5 | [1,5] hydrogen shift |
| C=CN1C/C1=C\O | 50.1 ± 0.5 |  |
| CCN1CC1=C=O | 55.0 ± 0.5 |  |
| O[C]C1CC=NC1 | 56.0 ± 0.5 |  |
| C/C=N\CC=C=O | 60.8 ± 0.5 |  |
| C/C=N\C=C=C=O.[H][H] | 77.8 ± 0.5 | loss of hydrogen |

* * *

C=C1NC1CCCC

| product | barrier (kcal/mol) | kind |
|---|---|---|
| C=[C-]/[NH+]=C\CCCC | 52.4 ± 0.6 | ring opening |
| CCCCC1N=C1C | 61.9 ± 2.1 |  |
| C#CC(N)CCCC | 87.7 ± 0.6 |  |